Calculated barriers for different R in [R]CC(=O)OC(C)CC=O (electronic energies, gas phase; products apart; lowest routes found; ±0.5 kcal/mol)

R = trifluoromethoxy: CC(CC=O)OC(=O)COC(F)(F)F → C=CCC=O.O=C(O)COC(F)(F)F

| R | barrier (kcal/mol) | reaction energy (kcal/mol) |
|---|---|---|
| acetyl | 52 | +20 |
| H | 52 | +19 |
| bromo | 52 | +20 |
| hydroxy | 52 | +19 |
| trifluoromethoxy | 52 | +20 |
| carboxy | 53 | +19 |